NCCCCl with 4 partners: lowest computed barriers found (gas phase, electronic energies; relative to separate molecules; products apart, ions in contact; closed-shell steps only; ±2 kJ/mol)

- nitrone → CN(O)CNCCCCl (barrier 91 kJ/mol, reaction energy -68 kJ/mol)
- methylborane → CBC(Cl)CCN.[H][H] (barrier 100 kJ/mol, reaction energy 3 kJ/mol)
- methanol → COCCCN.Cl (barrier 227 kJ/mol, reaction energy 12 kJ/mol)
- methanethiol → C[SH+]CCCN.[Cl-] (barrier 255 kJ/mol, reaction energy 85 kJ/mol)